Computed barriers for different R in [R]C=CO with acetic acid (addition) (gas phase, electronic energies; relative to separate molecules; lowest routes found; ±0.6 kcal/mol)

R = methoxy: CC(=O)O.CO/C=C/O → COC(C=O)C(C)(O)O

R,barrier relative to R = H / kcal/mol,reaction energy / kcal/mol
4-chlorophenyl,-3.3,-6.1
fluoro,-3.0,-12.3
methoxy,-2.0,-8.9
chloromethyl,-0.3,-7.2
ethyl,-0.1,-7.8
H,0.0,-8.6
dimethylphosphino,0.5,-7.0
(R = H: 25.8 kcal/mol)